Isomers by computed energy, kcal/mol (gas phase, electronic energies; best shapes found; ±0.4 kcal/mol)

| isomer | energy |
|---|---|
| CC(C)N=C=O | 0.0 |
| CC(C)(O)C#N | 10.2 |
| C=C(C)C(=N)O | 12.5 |
| CC1(C)NC1=O | 33.3 |
| CC1(C)N=C1O | 41.9 |
| CC(C)=N[C]O | 51.4 |

| isomer | energy |
|---|---|
| C=CCN[O-] | 0.0 |
| C=CC[N-]O | 8.6 |
| [CH-]1CNOC1 | 11.1 |
| [CH-]=CCNO | 11.5 |